Easiest reactions found, calculated (electronic energies, gas phase; relative to separate molecules; products apart, ions in contact; closed-shell steps only; ±3 kJ/mol)

reaction, barrier, reaction energy (kJ/mol)
CC(C)=C(Cl)N(C)C -> C/C(Cl)=C(\C)N(C)C | 350 | 22
C=C/N=C(\F)Br.CC(F)N(N)O -> Br.C=C/N=C(\F)NN(O)C(C)F | 90 | -38
C=C/N=C(\F)Br.CC(F)N(N)O -> C=C/N=C(/Br)NN(O)C(C)F.F | 141 | -32
C=C/N=C(\F)Br.CC(F)N(N)O -> C=CN[C@](F)(Br)ON(N)[C@H](C)F | 182 | -91
C=C/N=C(\F)Br.CC(F)N(N)O -> C[C@H](/N=C(\F)Br)ON(N)[C@H](C)F | 203 | -77
CCC1(CN)CNC1 -> C=N.CCC1CNC1 | 440 | 97
C=C(ON[C@H](C)S)[C@@H](C)Cl -> CC(=N)S.CC(=O)C(C)Cl | 121 | -154
C=C(ON[C@H](C)S)[C@@H](C)Cl -> C=C(O[C@H](C)NS)[C@@H](C)Cl | 202 | -95
C=C(ON[C@H](C)S)[C@@H](C)Cl -> C=C(O/N=C/C)C(C)Cl.S | 216 | 41
C=C/C(=C\Cl)C(=C)/C=C/N -> C=CC1=C(/C=C/N)CC1Cl | 137 | -15
O/C=C\CCl.[CH2-][S+](C)C -> C=CC=O.C[S+](C)C.[Cl-] | -32 | -142
O/C=C\CCl.[CH2-][S+](C)C -> C=CC(O)C[S+](C)C.[Cl-] | 72 | -143